Computed reactions, easiest found (gas phase, no zero-point energy; reactants and products apart)

reaction, barrier, reaction energy (kcal/mol)
O.O=C/C=C/c1cccs1>>O=CCC(O)c1cccs1,54.4 ± 0.7,-6.8 ± 0.7
O.O=C/C=C/c1cccs1>>O=CC/C=C1/SC=CC1O,61.4 ± 0.7,13.1 ± 0.7
O.O=C/C=C/c1cccs1>>O=C/C=C/C1=CCC(O)S1,64.0 ± 0.7,5.6 ± 0.7
O.O=C/C=C/c1cccs1>>O=CC(O)Cc1cccs1,65.1 ± 0.7,-6.9 ± 0.7
O.O=C/C=C/c1cccs1>>O=C/C=C/[C@H]1SC=C[C@@H]1O,66.6 ± 0.7,11.7 ± 0.7
O.O=C/C=C/c1cccs1>>O=C/C=C/C1=CC(O)CS1,67.8 ± 0.7,6.7 ± 0.7
O.O=C/C=C/c1cccs1>>O=C/C=C/[C@H]1C=C[C@H](O)S1,71.6 ± 0.7,13.2 ± 0.7
N#CC/C=C/C=O.O>>N#CC/C=C/C(O)O,42.3 ± 0.6,-8.1 ± 0.6
N#CC/C=C/C=O.O>>N#CCC(O)CC=O,52.0 ± 0.6,-14.2 ± 0.6
N#CC/C=C/C=O.O>>N=C(O)C/C=C/C=O,56.4 ± 0.6,-10.3 ± 0.6
N#CC/C=C/C=O.O>>N#CCCC(O)C=O,60.4 ± 0.6,-13.8 ± 0.6
COC(=O)/C=C/C=O.O>>COC(=O)C(O)/C=C\O,29.0 ± 0.4,-6.9 ± 0.4
COC(=O)/C=C/C=O.O>>COC(O)(O)/C=C/C=O,43.0 ± 0.4,6.2 ± 0.4
COC(=O)/C=C/C=O.O>>COC(=O)C(O)CC=O,49.6 ± 0.4,-11.2 ± 0.4
COC(=O)/C=C/C=O.O>>C=CC(=O)OC.O=CO,69.1 ± 0.4,-7.2 ± 0.4